Calculated reactions, lowest barriers found (electronic energies, gas phase; products apart, ions in contact; closed-shell steps only)

CC(=O)C1(F)CS1

| product | barrier (kcal/mol) | reaction energy (kcal/mol) | kind |
|---|---|---|---|
| CC(=O)/C(F)=C/S | 48.4 ± 2.1 | -2.1 ± 0.5 |  |
| C=[S+]/C(F)=C(/C)[O-] | 49.6 ± 0.5 | +34.4 ± 0.5 | ring opening |
| CC(=O)/C(F)=C\S | 52.8 ± 2.1 | -1.3 ± 0.5 |  |
| CC(=O)C(F)C=S | 53.5 ± 0.5 | +4.0 ± 0.5 |  |
| C=C(F)SC(C)=O | 58.8 ± 2.1 | -1.4 ± 0.5 |  |
| CC(=O)C(=S)CF | 64.6 ± 0.5 | +3.5 ± 0.5 |  |
| C=C(O)C1(F)CS1 | 70.9 ± 0.5 | +11.9 ± 0.5 | [1,3] hydrogen shift |
| CC(=O)C1=CS1.F | 75.3 ± 0.5 | +42.8 ± 0.5 | loss of hydrogen fluoride |

---

BN[C@H]1CC[C@H]1B(C)OC

| product | barrier (kcal/mol) | reaction energy (kcal/mol) | kind |
|---|---|---|---|
| B/N=C\CCCB(C)OC | 92.3 ± 0.7 | +0.8 ± 0.7 |  |

---

C[C@H]1ON(C)[C@](C)(N)O1

| product | barrier (kcal/mol) | reaction energy (kcal/mol) | kind |
|---|---|---|---|
| CC(=[NH2+])N(C)[O-].CC=O | 23.0 ± 0.7 | +19.5 ± 0.7 | retro-[3+2] cycloaddition |
| C=N[C@](C)(N)O[C@@H](C)O | 69.2 ± 0.6 | -20.6 ± 0.6 |  |
| C=C1OC(C)ON1C.N | 75.3 ± 0.6 | +21.6 ± 0.6 | loss of ammonia |

---

CSC[C@](C)(Cl)O[C@H]1CON1

| product | barrier (kcal/mol) | reaction energy (kcal/mol) | kind |
|---|---|---|---|
| C=O.CSCC(C)(Cl)OC=N | 40.5 ± 2.1 | -31.3 ± 0.8 | retro-[2+2] cycloaddition |

---

CCC(C(=S)CCl)C(C)C

| product | barrier (kcal/mol) | reaction energy (kcal/mol) | kind |
|---|---|---|---|
| CCC(/C(S)=C\Cl)C(C)C | 55.2 ± 0.7 | +4.1 ± 0.7 | [1,3] hydrogen shift |
| C/C=C/C(C)C.S=CCCl | 61.4 ± 0.7 | +26.9 ± 0.7 |  |
| C=C[C@H](C(C)C)[C@H](S)CCl | 64.7 ± 0.7 | +6.5 ± 0.7 |  |
| C.C/C=C(\CC)C(=S)CCl | 88.2 ± 0.7 | +16.0 ± 0.7 | loss of methane |

---

C[N+](C)([O-])CCF

| product | barrier (kcal/mol) | reaction energy (kcal/mol) | kind |
|---|---|---|---|
| C=CF.CN(C)O | 32.3 ± 0.5 | +7.1 ± 0.5 |  |
| C=[N+](C)CCF.[OH-] | 45.2 ± 0.5 | +12.7 ± 0.5 | loss of hydroxide |
| CN(C)C(O)CF | 47.5 ± 0.5 | -45.7 ± 0.5 |  |
| CN(C)OCCF | 59.2 ± 0.5 | -8.9 ± 0.5 | [1,2] shift of a group |